Calculated reactions, lowest barriers found (gas phase, no zero-point energy; products apart; closed-shell steps only)

C=C1[C@H](CC)CO[C@H]1C

| product | reaction energy (kJ/mol) | barrier (kJ/mol) | kind |
|---|---|---|---|
| C/C=C(\C)C(C=O)CC | -1 ± 2 | 319 ± 8 |  |
| C=C(CC)C(=C)C(C)O | 31 ± 2 | 332 ± 2 |  |
| C=C(C(C)=O)C(C)CC | -31 ± 2 | 389 ± 8 |  |

CC1=NN(C(=O)F)C(C)C1

| product | reaction energy (kJ/mol) | barrier (kJ/mol) | kind |
|---|---|---|---|
| C=CC/C(C)=N\N=C(\O)F | 159 ± 3 | 257 ± 3 |  |
| CC1=C[C@H](C)N2N1[C@@]2(O)F | 197 ± 3 | 305 ± 3 |  |
| C=C1CC(C)N(C(=O)F)N1 | 75 ± 3 | 333 ± 3 | [1,3] hydrogen shift |
| C=CC/C(C)=N\NC(=O)F | 92 ± 3 | 335 ± 3 |  |

CO[C@]1(S)OC[C@@H]1C

| product | reaction energy (kJ/mol) | barrier (kJ/mol) | kind |
|---|---|---|---|
| COC(=S)C(C)CO | -84 ± 2 | 128 ± 2 |  |
| CC1COC1=S.CO | 29 ± 2 | 152 ± 2 | loss of methanol |
| C/C=C(/S)OC.C=O | 77 ± 2 | 223 ± 2 | retro-[2+2] cycloaddition |
| C=CC.COC(=O)S | -49 ± 2 | 246 ± 2 | retro-[2+2] cycloaddition |
| CCCOC(=S)OC | -90 ± 2 | 282 ± 2 |  |

CC1(C)OCCC1(F)F

| product | reaction energy (kJ/mol) | barrier (kJ/mol) | kind |
|---|---|---|---|
| CC1(C)OCC=C1F.F | 95 ± 3 | 278 ± 3 | loss of hydrogen fluoride |
| C=C(C)C(F)(F)CCO | 50 ± 3 | 282 ± 3 |  |
| C=CC(F)(F)C(C)(C)O | 36 ± 3 | 339 ± 3 |  |
| CC(C)C(F)(F)CC=O | 0 ± 3 | 360 ± 9 |  |
| C[C@@]1(F)CCO[C@]1(C)F | -13 ± 3 | 363 ± 3 |  |
| CC(C)=O.FC1(F)CC1 | 144 ± 3 | 380 ± 9 | loss of acetone |
| CC1(C)OC[C@H](F)[C@@H]1F | 46 ± 3 | 398 ± 3 |  |
| CC1=C(F)CCO1.CF | 162 ± 3 | 472 ± 3 | loss of fluoromethane |